[3,3] sigmatropic shift: 10 computed examples (electronic energies, gas phase; closed-shell steps only; machine-learned potential)

(reaction energy, barrier; eV)
- C=CN(C)CC(=C)CC → C=C(CC)CC/C=N\C: -0.15 ± 0.03, 2.08 ± 0.03
- CC#CCC1C=N1 → C=C=C(C)N1C=C1: 1.68 ± 0.02, 2.30 ± 0.02
- C=C1CCC(=O)OC1OC → CO/C=C1\CCC(=O)OC1: 0.18 ± 0.02, 1.98 ± 0.02
- C=C(CF)N(C)CC=O → C=COC/C(CF)=N\C: 0.45 ± 0.03, 2.39 ± 0.03
- C=CC1(C)CC(=S)O1 → C=C1OC(C)=CCS1: -0.20 ± 0.02, 1.91 ± 0.02
- CC#CC1OC(N)=CS1 → CC1=C=CSC1C(N)=O: 0.14 ± 0.09, 1.76 ± 0.03
- CCC(C)(N=C=S)C(C)=S → CC/C(C)=C(/C)SSC#N: 0.19 ± 0.03, 1.01 ± 0.03
- C#CC(C)O/C(Cl)=C/C → CC=C=CC(C)C(=O)Cl: -1.30 ± 0.03, 0.97 ± 0.03
- C/C=C(\N)CC/C(C)=N/O → C=C(N)C(C)N(O)C(=C)C: 0.76 ± 0.03, 2.29 ± 0.03
- CC(=S)SC(Br)=C=S → CC(=S)SSC#CBr: 0.63 ± 0.02, 1.36 ± 0.02